Lowest calculated barriers found (gas phase, electronic energies; relative to separate molecules; products apart, ions in contact; closed-shell steps only; machine-learned potential)

# C#CC1=NNC(C)C1

| product | reaction energy (kcal/mol) | barrier (kcal/mol) |
|---|---|---|
| C#CC(=C)[N-]/[NH+]=C/C | +35.9 ± 0.6 | 63.8 ± 0.6 |
| C#C[C-]1CC(C)N=[NH+]1 | +19.9 ± 0.6 | 64.4 ± 0.6 |
| C#CC(CC=C)N=N | +28.3 ± 0.6 | 73.5 ± 2.1 |


# C=C(C)C(Br)CCN

| product | reaction energy (kcal/mol) | barrier (kcal/mol) |
|---|---|---|
| Br.C=C(C)/C=C/CN | +18.1 ± 0.6 | 46.3 ± 0.6 |
| CC1(C)NCCC1Br | -12.3 ± 0.6 | 58.4 ± 0.6 |
| C=C(C)CC(Br)CN | +0.5 ± 0.6 | 65.3 ± 0.6 |
| C=C(C)/C=C\C[NH3+].[Br-] | +36.7 ± 0.6 | 66.3 ± 0.6 |


# CCC[SiH3].N=C1C=COC1

| product | reaction energy (kcal/mol) | barrier (kcal/mol) |
|---|---|---|
| CCC[SiH2]NC1C=COC1 | -31.0 ± 0.7 | 44.4 ± 0.7 |
| CCC.[SiH3]/N=C1\C=COC1 | -11.6 ± 0.7 | 48.5 ± 0.7 |
| CCC[SiH2]C1CC(=N)CO1 | -19.1 ± 0.7 | 75.0 ± 0.7 |


# Br[C@H](C[C@@H]1CO1)[C@H]1CO1

| product | reaction energy (kcal/mol) | barrier (kcal/mol) |
|---|---|---|
| CC(=O)C[C@@H](Br)[C@H]1CO1 | -28.5 ± 0.6 | 61.4 ± 2.1 |
| O=CCC[C@@H](Br)[C@H]1CO1 | -21.1 ± 0.6 | 61.6 ± 2.1 |


# C[C@H]1O[C@H]1C(=O)[C@H]1CO1

| product | reaction energy (kcal/mol) | barrier (kcal/mol) |
|---|---|---|
| CC(=O)CC(=O)C1CO1 | -28.5 ± 0.4 | 62.8 ± 2.0 |


# C=C(C)SNO.C=C1CC1(C)F

| product | reaction energy (kcal/mol) | barrier (kcal/mol) |
|---|---|---|
| C=C(CC[C@H]1C[C@]1(C)F)SNO | -34.3 ± 0.8 | 24.9 ± 0.8 |
| C=C(C)SNOC[C@H]1C[C@]1(C)F | -28.8 ± 0.8 | 46.0 ± 0.8 |